Isomers by computed energy, kcal/mol (gas phase, electronic energies; best shapes found; machine-learned potential, ±0.7 kcal/mol)

C=C(C/C(C)=C/C=N)OC < C=C(/C=C/N)CC(=C)OC < C=C(/C=C\N)CC(=C)OC < C=C(CC1=CC(N)C1)OC < C=C(C[C@H]1C[C@@H]2N[C@H]12)OC
0.0, 1.3, 2.0, 14.9, 27.9